Lowest calculated barriers found (gas phase, no zero-point energy; products apart; closed-shell steps only; machine-learned potential)

# CB(CF)C1=C(C)CCC1

| product | reaction energy (kcal/mol) | barrier (kcal/mol) |
|---|---|---|
| C=C1CCCC1(C)BCF | 17.1 ± 0.7 | 69.4 ± 0.8 |
| CB(CF)C1C=C(C)CC1 | 4.5 ± 0.7 | 80.8 ± 2.1 |
| CB(CF)C1(C)C=CCC1 | 7.4 ± 0.7 | 82.1 ± 2.1 |
| C=C(B(C)CF)/C(C)=C\C | 18.9 ± 0.7 | 93.2 ± 0.7 |

* * *

# CP[C@@]1(C)CCS[C@H]1S

| product | reaction energy (kcal/mol) | barrier (kcal/mol) |
|---|---|---|
| CPC(C)(C=S)CCS | 16.9 ± 0.6 | 38.9 ± 0.6 |
| CPC(C)CCSC=S | 13.4 ± 0.6 | 77.1 ± 0.6 |

* * *

# C[C@@H](N)[C@H](S)[C@H]1OC1=S

| product | reaction energy (kcal/mol) | barrier (kcal/mol) |
|---|---|---|
| C[C@@H](N)[C@H](S)[C@@H]1SC1=O | -18.4 ± 0.6 | 17.7 ± 0.7 |
| CC(N)C=S.OC=C=S | 26.2 ± 0.6 | 40.3 ± 0.6 |
| C[C@@H](N)[C@H](S)C=O.[C-]#[S+] | 20.5 ± 0.6 | 42.4 ± 0.6 |